Calculated reaction path (gas phase, no zero-point energy; machine-learned potential, ±3 kJ/mol)

C=C1OC[C@H](C)S[C@@H]1C → C=C(C)SC(C)C(C)=O

Start (Å)
C -1.00 2.52 -0.77
C -0.73 1.23 -0.57
O 0.02 0.55 -1.49
C 0.86 -0.49 -1.00
C 1.41 -0.20 0.38
C 2.48 -1.21 0.77
S 0.07 -0.25 1.60
C -1.29 0.44 0.58
C -2.27 -0.64 0.12
H -0.59 3.03 -1.63
H -1.65 3.05 -0.10
H 0.33 -1.44 -0.99
H 1.67 -0.56 -1.73
H 1.84 0.81 0.37
H 2.08 -2.22 0.72
H 3.34 -1.12 0.11
H 2.81 -1.03 1.79
H -1.80 1.14 1.23
H -3.11 -0.18 -0.38
H -2.63 -1.21 0.98
H -1.79 -1.33 -0.57

Saddle point (Å), 218 kJ/mol above the start
C 0.02 1.97 -0.36
C -0.84 0.92 -0.67
O -0.58 0.20 -1.69
C 0.92 -0.94 -1.06
C 1.16 -0.41 0.23
C 2.55 -0.34 0.82
S -0.20 -0.72 1.36
C -1.56 0.26 0.46
C -2.67 -0.67 0.05
H 0.61 2.40 -1.16
H -0.15 2.57 0.53
H 0.23 -1.76 -1.20
H 1.66 -0.79 -1.83
H 0.92 0.86 0.02
H 2.87 -1.30 1.22
H 3.26 -0.05 0.05
H 2.59 0.39 1.63
H -1.90 0.99 1.19
H -3.50 -0.10 -0.37
H -3.04 -1.24 0.91
H -2.32 -1.37 -0.71

Product (Å), -26 kJ/mol from the start
C -0.37 2.51 -0.31
C -1.12 1.27 -0.70
O -1.51 1.09 -1.83
C 1.19 -0.86 -1.04
C 1.29 -0.75 0.29
C 2.53 -1.15 1.04
S 0.07 -0.13 1.40
C -1.39 0.23 0.39
C -2.12 -1.00 -0.11
H -0.57 3.29 -1.04
H -0.63 2.84 0.70
H 0.32 -0.58 -1.60
H 2.03 -1.25 -1.59
H 0.70 2.29 -0.31
H 2.30 -1.93 1.77
H 3.28 -1.53 0.35
H 2.95 -0.31 1.59
H -2.01 0.75 1.12
H -3.02 -0.70 -0.65
H -2.39 -1.63 0.73
H -1.50 -1.58 -0.79

Bond lengths, start to saddle to product (Å; atoms in order): O3-C4 1.43, 1.99, 3.43; C5-H14 1.09, 1.32, 3.15; C1-H14 3.50, 1.47, 1.09


C#CN1CC1C(C)C → C=C=NCC=C(C)C

Start (Å)
C -1.28 1.41 -0.18
N -0.38 1.40 -1.35
C 0.16 1.11 0.00
C -0.49 0.37 -2.23
C -0.55 -0.48 -3.08
C 0.69 -0.25 0.38
C -0.37 -1.33 0.51
C 1.48 -0.13 1.68
H -1.67 2.39 0.06
H -1.98 0.59 -0.10
H 0.78 1.94 0.33
H -0.60 -1.23 -3.83
H 1.38 -0.55 -0.42
H 0.10 -2.29 0.73
H -0.96 -1.45 -0.40
H -1.05 -1.10 1.34
H 2.30 0.58 1.58
H 0.83 0.22 2.49
H 1.89 -1.09 1.97

Saddle point (Å), 116 kJ/mol above the start
C -1.31 1.55 -0.49
N -0.39 1.69 -1.64
C -0.14 1.15 0.32
C -0.11 0.58 -2.21
C 0.39 -0.57 -2.25
C 0.33 -0.18 0.47
C -0.70 -1.27 0.74
C 1.59 -0.33 1.31
H -1.75 2.51 -0.23
H -2.07 0.78 -0.62
H 0.52 1.97 0.58
H 0.42 -1.51 -2.76
H 0.65 -0.45 -0.72
H -0.24 -2.25 0.59
H -1.55 -1.20 0.07
H -1.06 -1.22 1.77
H 2.31 0.45 1.08
H 1.36 -0.28 2.37
H 2.06 -1.29 1.11

Product (Å), -123 kJ/mol from the start
C -1.04 1.57 -0.63
N -0.81 1.07 -2.00
C 0.01 1.18 0.37
C 0.00 0.20 -2.27
C 0.85 -0.73 -2.65
C 0.07 0.01 1.01
C -0.92 -1.09 0.83
C 1.19 -0.29 1.96
H -1.11 2.65 -0.71
H -2.03 1.21 -0.34
H 0.80 1.91 0.54
H 0.53 -1.76 -2.66
H 1.84 -0.46 -2.96
H -0.41 -2.00 0.51
H -1.69 -0.86 0.09
H -1.42 -1.32 1.77
H 1.85 0.56 2.10
H 0.80 -0.59 2.94
H 1.79 -1.13 1.59

Changing bonds at start, saddle and product (Å; atoms numbered as listed): N2-C3 1.48, 2.05, 2.51; C6-H13 1.09, 1.26, 4.37; C5-H13 3.29, 1.56, 1.08


CC/C(O)=N\C1(Cl)CN1 → CCC(=O)NC1(Cl)CN1 ([1,3] hydrogen shift)

Start (Å)
C 1.92 -0.77 -1.26
C 0.63 -1.08 -0.51
C 0.67 -0.51 0.88
O 1.55 -1.16 1.66
N 0.03 0.46 1.39
C -0.91 1.15 0.58
Cl -0.13 2.31 -0.53
C -2.21 0.61 0.14
N -2.10 1.61 1.23
H 2.78 -1.17 -0.72
H 2.05 0.30 -1.38
H 1.89 -1.23 -2.25
H -0.22 -0.67 -1.04
H 0.50 -2.16 -0.42
H 1.53 -0.71 2.51
H -2.58 0.93 -0.82
H -2.50 -0.38 0.47
H -2.36 2.53 0.89

Saddle point (Å), 137 kJ/mol above the start
C 1.98 -0.92 -1.33
C 0.68 -1.23 -0.58
C 0.74 -0.65 0.79
O 1.53 -1.06 1.71
N 0.06 0.36 1.30
C -0.87 1.17 0.64
Cl -0.11 2.39 -0.42
C -2.21 0.71 0.23
N -2.00 1.60 1.40
H 2.83 -1.32 -0.80
H 2.11 0.16 -1.44
H 1.94 -1.36 -2.33
H -0.18 -0.83 -1.10
H 0.56 -2.31 -0.47
H 0.89 -0.04 2.26
H -2.63 1.13 -0.67
H -2.52 -0.29 0.49
H -2.24 2.55 1.16

Product (Å), -44 kJ/mol from the start
C 1.95 -0.87 -1.36
C 0.69 -1.16 -0.55
C 0.88 -0.73 0.88
O 1.71 -1.25 1.60
N 0.08 0.27 1.37
C -0.81 1.07 0.64
Cl -0.05 2.27 -0.44
C -2.15 0.60 0.24
N -1.96 1.53 1.38
H 2.81 -1.34 -0.88
H 2.13 0.20 -1.42
H 1.86 -1.26 -2.37
H -0.18 -0.68 -1.01
H 0.50 -2.24 -0.53
H 0.30 0.59 2.30
H -2.56 1.00 -0.68
H -2.46 -0.39 0.52
H -2.19 2.47 1.10

Changing bonds at start, saddle and product (Å; atoms numbered as listed): O4-H15 0.97, 1.32, 2.42; N5-H15 2.22, 1.32, 1.01